Substituent effects on [R]C=O with ozone (addition), calculated (gas phase, no zero-point energy; relative to separate molecules; lowest routes found)

R = dimethylamino: CN(C)C=O.O=[O+][O-] → CN(C)C(=O)OOO

barrier, kJ/mol
CC(=O)CC=O.O=[O+][O-] → CC(=O)CC(=O)OOO: 65 ± 9
O=Cc1ccccc1.O=[O+][O-] → O=C(OOO)c1ccccc1: 66 ± 9
O=Cc1cccs1.O=[O+][O-] → O=C(OOO)c1cccs1: 67 ± 9
CN(C)C=O.O=[O+][O-] → CN(C)C(=O)OOO: 72 ± 9
CSC=O.O=[O+][O-] → CSC(=O)OOO: 74 ± 9
C=O.O=[O+][O-] → O=COOO: 74 ± 8
O=CCF.O=[O+][O-] → O=C(CF)OOO: 76 ± 9
O=CC=O.O=[O+][O-] → O=CC(=O)OOO: 85 ± 8
NC(=O)C=O.O=[O+][O-] → NC(=O)C(=O)OOO: 90 ± 9
O=CCl.O=[O+][O-] → O=C(Cl)OOO: 93 ± 9
O=COc1ccccc1.O=[O+][O-] → O=C(OOO)Oc1ccccc1: 106 ± 9
O=COC(F)(F)F.O=[O+][O-] → O=C(OOO)OC(F)(F)F: 119 ± 9